Calculated reactions, lowest barriers found (electronic energies, gas phase; reactants and products apart; closed-shell steps only; from a machine-learned potential)

Reactant: C=CCCF.ClC=C=C1CN1
Product: CC(CCF)/C(=C\Cl)C1=NC1
Reaction energy: -2.23 ± 0.03 eV
Barrier: 0.83 ± 0.03 eV

Reactant: C=CCCF.ClC=C=C1CN1
Product: FCCCC/C(=C\Cl)C1=NC1
Reaction energy: -2.18 ± 0.03 eV
Barrier: 0.89 ± 0.04 eV

Reactant: C=CCCF.ClC=C=C1CN1
Product: FC/C=C/CC(Cl)/C=C1\CN1
Reaction energy: -1.79 ± 0.03 eV
Barrier: 1.37 ± 0.03 eV

Reactant: C=CCCF.ClC=C=C1CN1
Product: FC/C=C/CC1(/C=C/Cl)CN1
Reaction energy: -2.17 ± 0.03 eV
Barrier: 1.41 ± 0.03 eV

Reactant: C=CCCF.ClC=C=C1CN1
Product: FCCCCN1CC1=C=CCl
Reaction energy: -0.97 ± 0.03 eV
Barrier: 2.97 ± 0.04 eV

* * *

Reactant: CCCCBN.COCNC=N
Product: CCCCB(N)NCOC.[CH]N
Reaction energy: 0.75 ± 0.04 eV
Barrier: 2.83 ± 0.04 eV

* * *

Reactant: COC1=C(O)C(F)=C[SiH]1OC
Product: COC1=[Si](OC)CC(F)=C1O
Reaction energy: 1.01 ± 0.04 eV
Barrier: 2.26 ± 0.03 eV

Reactant: COC1=C(O)C(F)=C[SiH]1OC
Product: COC1C(O)=C(F)C=[Si]1OC
Reaction energy: 1.27 ± 0.03 eV
Barrier: 2.46 ± 0.03 eV

Reactant: COC1=C(O)C(F)=C[SiH]1OC
Product: CO[C@H]1C(=O)C(F)=C[Si@@H]1OC
Reaction energy: -0.16 ± 0.03 eV
Barrier: 3.15 ± 0.04 eV

Reactant: COC1=C(O)C(F)=C[SiH]1OC
Product: C.COC1=C(O)C(F)=C[Si]1=O
Reaction energy: 0.73 ± 0.03 eV
Barrier: 3.86 ± 0.03 eV

* * *

Reactant: C=C(C(N)=O)/C(C)=C/C
Product: CC1=C(C(N)=O)CC1C
Reaction energy: 0.12 ± 0.03 eV
Barrier: 1.66 ± 0.03 eV

Reactant: C=C(C(N)=O)/C(C)=C/C
Product: C=C(C(=N)O)/C(C)=C/C
Reaction energy: 0.47 ± 0.03 eV
Barrier: 1.97 ± 0.03 eV

Reactant: C=C(C(N)=O)/C(C)=C/C
Product: C=C=C(C)CC.N=C=O
Reaction energy: 1.25 ± 0.03 eV
Barrier: 2.80 ± 0.03 eV

Reactant: C=C(C(N)=O)/C(C)=C/C
Product: C=C1C(=O)NC1(C)CC
Reaction energy: 0.34 ± 0.03 eV
Barrier: 2.83 ± 0.03 eV

Reactant: C=C(C(N)=O)/C(C)=C/C
Product: C=C1C(=O)N[C@H](C)[C@H]1C
Reaction energy: -0.61 ± 0.03 eV
Barrier: 3.37 ± 0.03 eV

Reactant: C=C(C(N)=O)/C(C)=C/C
Product: C=C1C(=N)O[C@H](C)[C@H]1C
Reaction energy: 0.07 ± 0.03 eV
Barrier: 3.83 ± 0.09 eV

* * *

Reactant: C=CC/C(=C(/C)O)C(C)C
Product: CC(=O)C1(C(C)C)CCC1
Reaction energy: -0.32 ± 0.02 eV
Barrier: 2.43 ± 0.09 eV

Reactant: C=CC/C(=C(/C)O)C(C)C
Product: C=CCC(C(C)=O)C(C)C
Reaction energy: -0.42 ± 0.02 eV
Barrier: 2.87 ± 0.02 eV

Reactant: C=CC/C(=C(/C)O)C(C)C
Product: C#C.C=C(C(C)C)C(C)O
Reaction energy: 1.89 ± 0.02 eV
Barrier: 3.42 ± 0.02 eV

* * *

Reactant: N=NP(S)OC(O)=C=CNO
Product: N=NP=S.O=C(O)/C=C/NO
Reaction energy: -1.03 ± 0.04 eV
Barrier: 0.49 ± 0.03 eV

Reactant: N=NP(S)OC(O)=C=CNO
Product: N=NP(S)O/C(O)=C\C=[NH+]/[O-]
Reaction energy: -1.26 ± 0.04 eV
Barrier: 0.82 ± 0.04 eV

Reactant: N=NP(S)OC(O)=C=CNO
Product: N#N.ONC=C=C(O)OPS
Reaction energy: -2.07 ± 0.03 eV
Barrier: 1.12 ± 0.03 eV

Reactant: N=NP(S)OC(O)=C=CNO
Product: N=NP(S)OC(=O)/C=C/NO
Reaction energy: -2.01 ± 0.03 eV
Barrier: 1.38 ± 0.03 eV